Calculated reactions (electronic energies, gas phase; relative to separate molecules; closed-shell steps only)

product, barrier (kcal/mol)

Start: C=CC(F)(Cl)CBr
F/C(=C/CCl)CBr	48 ± 1  ([1,3] shift of a group)
C=C/C(F)=C\Br.Cl	54 ± 1  (loss of hydrogen chloride)
C=C/C(F)=C/Br.Cl	55 ± 1  (loss of hydrogen chloride)
F[C@]1(CBr)C[C@@H]1Cl	61 ± 2
C=C/C(Cl)=C\Br.F	67 ± 1  (loss of hydrogen fluoride)
C=C/C(Cl)=C/Br.F	67 ± 1  (loss of hydrogen fluoride)
C=C=C(Cl)CBr.F	78 ± 1  (loss of hydrogen fluoride)

* * *

Start: C/C=C1/CN1.O=C1CONO1
C/C=C1/CN1C(=O)CONO	30 ± 1
C[C@H]([C@@H]1CN1)N1OCC(=O)O1	66 ± 1  (addition)

* * *

Start: BN(CC)NC.C[C@H]1N[C@H]1NO
CCN(BNC(C)CNO)NC	32 ± 1

* * *

Start: COC(S)(N=O)C(C)(C)CN
COC([S-])([NH+]=O)C(C)(C)CN	22 ± 1  ([1,3] hydrogen shift)
COC1(C(C)(C)CN)SN1O	37 ± 2
C=C(C)CN.CO/C(S)=N\O	43 ± 1
COC(SN=O)C(C)(C)CN	59 ± 2

* * *

Start: OC1CC/C(=C/Br)C1
C=C(CBr)CCC=O	53 ± 1
Br/C=C1\C=CCC1.O	65 ± 1  (loss of water)
BrC=C1CC=CC1.O	71 ± 1  (loss of water)
C/C(=C\Br)CCC=O	86 ± 1

* * *

Start: C=C1COC1=O
C=C=C.O=C=O	51 ± 1  (retro-[2+2] cycloaddition)
C=C=C=O.C=O	63 ± 1  (retro-[2+2] cycloaddition)

* * *

Start: C[C@]12ON=C[C@H]1/C2=N\N
Cc1ccno/c1=N\N	50 ± 1

* * *

Start: N/C(Cl)=N\S
N=C(Cl)N=[SH2]	36 ± 1  ([1,4] hydrogen shift)
N/C(Cl)=[NH+]\[S-]	44 ± 1  ([1,2] hydrogen shift)
N=C(Cl)N=S.[H][H]	71 ± 2  (loss of hydrogen)